Computed reactions, easiest found (gas phase, electronic energies; reactants and products apart; machine-learned potential, ±0.6 kcal/mol)

From C=C(C=O)CP.CCCC(C)P
  CCC[C@@H](C)PC[C@H](C=O)CP   barrier 38.0 kcal/mol, ΔE -20.3 kcal/mol  (addition)
  C=C(CP)COPC(C)CCC   barrier 59.3 kcal/mol, ΔE -19.3 kcal/mol  (addition)
From CN(CF)C(=O)C(=O)S
  C[NH+](CF)C(=O)C(=O)[S-]   barrier 29.1 kcal/mol, ΔE 27.7 kcal/mol  ([1,4] hydrogen shift)
  CN(CF)C(=O)C(O)=S   barrier 34.5 kcal/mol, ΔE 3.6 kcal/mol  ([1,3] hydrogen shift)
  C=NCF.O=CC(=O)S   barrier 88.1 kcal/mol, ΔE 36.9 kcal/mol